Loss of hydrogen bromide, calculated (electronic energies, gas phase; products apart; closed-shell steps only; ±0.03 eV)

reaction energy, barrier in eV
- CC1=C(CBr)NOC1 → Br.C=C1CONC1=C: 0.96, 1.83
- C#C[C@@H](C(=S)CF)[C@@](C)(N)Br → Br.C#C/C(C(=S)CF)=C(/C)N: 0.19, 0.95
- CCC(C#N)CBr → Br.N#CC1CCC1: 1.03, 3.86
- CCB(C)C(C)CBr → Br.C=C(C)B(C)CC: 0.78, 2.35
- CC(F)C(=O)Br → Br.O=C1CC1F: 2.42, 3.36
- C=C(CC)C(C)CBr → Br.C=C(C)C(=C)CC: 0.70, 2.42